Calculated reactions, lowest barriers found (gas phase, electronic energies; reactants and products apart; closed-shell steps only)

reaction, reaction energy, barrier (kcal/mol)
C=NC[C@](F)(C#N)[C@H](C)CC>>C=NCN=C=C(F)C(C)CC  +36.5 ± 0.8  51.3 ± 0.8
C=NC[C@](F)(C#N)[C@H](C)CC>>C=CCC.C=NCC(F)=C=N  +60.0 ± 0.8  78.8 ± 0.8
C=NC[C@](F)(C#N)[C@H](C)CC>>C#N.C=N/C=C(\F)C(C)CC  +23.9 ± 0.8  89.0 ± 2.2
C=NC[C@](F)(C#N)[C@H](C)CC>>C=NC[C@]1(F)C(=N)CC[C@H]1C  -2.6 ± 0.8  97.9 ± 0.8
C=NCF.C[C@]12N[C@H]1CO2>>C[C@@]1(F)OC[C@@H]1N.[CH]N=C  +5.6 ± 0.7  57.7 ± 0.7
C#CC1C(=S)CSCP1CC>>C#C/C=C(\S)CSC/P=C\C  +23.4 ± 0.8  41.0 ± 0.8
C#CC1C(=S)CSCP1CC>>C#CC(C(=C)S)P(C=S)CC  +24.6 ± 0.8  43.0 ± 0.8
C#CC1C(=S)CSCP1CC>>C#CC1=C(S)CSCP1CC  -1.7 ± 0.8  62.8 ± 0.8
C=C(S)C(CC)CC>>CCC(CC)C(C)=S  -4.8 ± 0.6  55.0 ± 0.6
C=C(S)C(CC)CC>>CCC(CC)C1CS1  -1.8 ± 0.6  58.0 ± 2.1
C=C(S)C(CC)CC>>C=C=S.CCCCC  +24.4 ± 0.6  74.7 ± 0.6
C=C(S)C(CC)CC>>C#CC(CC)CC.S  +33.2 ± 0.6  81.1 ± 0.6
C=C(S)C(CC)CC>>C=C=C(CC)CC.S  +30.5 ± 0.6  83.6 ± 0.6
OC(=S)CBr>>O=C(S)CBr  -1.3 ± 0.3  30.8 ± 0.4
OC(=S)CBr>>Br.O=C1CS1  +24.1 ± 0.4  33.8 ± 0.3
OC(=S)CBr>>C=C(O)SBr  +12.0 ± 0.3  52.6 ± 2.0
OC(=S)CBr>>OC1(Br)CS1  +15.4 ± 0.3  54.5 ± 0.4
OC(=S)CBr>>O/C(S)=C\Br  +13.4 ± 0.3  57.3 ± 0.3
OC(=S)CBr>>CBr.O=C=S  -11.8 ± 0.4  76.9 ± 0.4
OC(=S)CBr>>O.S=C=CBr  +33.4 ± 0.3  82.8 ± 0.4
CCC(C)(C(C)=O)C(N)N>>CC[C@]1(C)[C@@H](N)N[C@@]1(C)O  +10.3 ± 0.7  50.7 ± 0.7
CCC(C)(C(C)=O)C(N)N>>CCC(C)(C=N)C(C)=O.N  +14.0 ± 0.7  55.1 ± 0.7
CCC(C)(C(C)=O)C(N)N>>CC=O.CC[C@]1(C)N[C@H]1N  +38.1 ± 0.7  105.1 ± 2.1
OC1C=CON=C1F>>N#CF.O=C/C=C\O  +0.3 ± 0.6  34.3 ± 2.1
OC1C=CON=C1F>>OC1=C(F)[N-][OH+]C=C1  +60.7 ± 0.6  65.5 ± 0.6
OC1C=CON=C1F>>N=C(F)/C(O)=C\C=O  -36.3 ± 0.6  68.1 ± 2.1
OC1C=CON=C1F>>O=C/C=C\O/N=C/F  +11.1 ± 0.6  78.8 ± 0.6
OC1C=CON=C1F>>FC1=NOC[C@H]2O[C@@H]12  +19.1 ± 0.6  82.5 ± 0.6
OC1(OC#CCl)C=C1>>O=C1C=C1.O=C=CCl  -26.1 ± 0.6  17.9 ± 0.6
OC1(OC#CCl)C=C1>>O=C=C(Cl)C1C=C1O  -36.1 ± 0.6  18.8 ± 0.6
N/C=C/OCC(O)Cl>>Cl.N/C=C/OCC=O  +13.1 ± 0.6  37.6 ± 0.6
N/C=C/OCC(O)Cl>>Cl.N/C=C/O/C=C/O  +23.1 ± 0.6  50.2 ± 0.6
N/C=C/OCC(O)Cl>>C=C(O)Cl.NCC=O  +7.2 ± 0.6  53.7 ± 0.6
N/C=C/OCC(O)Cl>>NC/C=[O+]\[CH-]C(O)Cl  +47.7 ± 0.6  60.4 ± 0.6
N/C=C/OCC(O)Cl>>C=C(O)Cl.N/C=C/O  +16.5 ± 0.6  77.9 ± 0.6
N/C=C/OCC(O)Cl>>CO/C=C/N.O=CCl  +13.7 ± 0.6  98.1 ± 0.6
C/C=C1\NC1C.NC1OC=CO1>>C[C@H]1C(=N)[C@H](C)[C@@H]2O[C@@H](N)O[C@@H]21  -71.7 ± 0.8  39.3 ± 0.8
C/C=C1\NC1C.NC1OC=CO1>>C[C@H](NC1OC=CO1)[C@@H]1N[C@H]1C  -27.4 ± 0.8  64.7 ± 0.8
O/C=C(\F)NCS>>C=S.N=C(F)CO  +8.7 ± 0.5  34.4 ± 0.5
O/C=C(\F)NCS>>O/C=C(\F)[NH2+]C[S-]  +30.4 ± 0.5  40.3 ± 0.5
O/C=C(\F)NCS>>C=N/C(F)=C/O.S  +11.5 ± 0.5  48.5 ± 0.5
O/C=C(\F)NCS>>OC/C(F)=N/CS  -11.5 ± 0.5  60.8 ± 0.5
C=CCC(F)=C=C=O>>C=CCC(=O)C#CF  +22.8 ± 0.6  45.2 ± 0.6
C=CCC(F)=C=C=O>>O=C=C1CC=CC1F  -24.6 ± 0.6  57.8 ± 0.6
C=CCC(F)=C=C=O>>C=C/C=C(/F)C=C=O  -13.4 ± 0.6  65.0 ± 0.6
C=CCC(F)=C=C=O>>C#C.C=C(F)C=C=O  +29.3 ± 0.6  66.7 ± 0.6
C=CCC(F)=C=C=O>>F[C@]12C#COC[C@H]1C2  +61.6 ± 0.6  68.5 ± 0.6
C=CCC(F)=C=C=O>>C=CC1C(F)=C1C=O  +31.3 ± 0.6  77.3 ± 2.1
C=CCC(F)=C=C=O>>F[C@@]12C#CO[C@@H](C1)C2  +69.7 ± 0.6  90.6 ± 2.2